Computed reactions, easiest found (gas phase, electronic energies; reactants and products apart; closed-shell steps only)

reaction, barrier, reaction energy (kJ/mol)
CC[BH-](/C=[NH+]\C)OC -> CCC(BOC)NC | 43 ± 2 | -83 ± 2
CN/C([BH2-]S)=[O+]/CCF -> C[NH2+]C1(OCCF)[BH2-]S1 | 187 ± 3 | 98 ± 3
CN/C([BH2-]S)=[O+]/CCF -> CNC1=[S+][BH2-]1.OCCF | 227 ± 3 | 87 ± 3
CN/C([BH2-]S)=[O+]/CCF -> C/N=C(\[BH2-][SH2+])OCCF | 230 ± 3 | 103 ± 3
F.N#CCC1CS1 -> N=C(F)CC1CS1 | 192 ± 2 | -16 ± 2
C1=CCC=C1.OC1CS1 -> O=CCSC1C=CCC1 | 119 ± 3 | -115 ± 3
C1=CCC=C1.OC1CS1 -> C1=C[C@H](O[C@@H]2CS2)CC1 | 186 ± 3 | -56 ± 3
C1=CCC=C1.OC1CS1 -> O[C@H]1C[C@@H]2C=C[C@@H](C2)S1 | 189 ± 3 | -144 ± 3
C1=CCC=C1.OC1CS1 -> O[C@H]1S[C@@H]1[C@@H]1C=CCC1 | 214 ± 3 | -93 ± 3
C1=CCC=C1.OC1CS1 -> O[C@]1([C@@H]2C=CCC2)CS1 | 217 ± 3 | -97 ± 3
C1=CCC=C1.OC1CS1 -> O[C@]1([C@H]2C=CCC2)CS1 | 222 ± 3 | -99 ± 3
CC1=C(C#N)CS1 -> C=C(C#N)C(C)=S | 127 ± 2 | 11 ± 2
CC1=C(C#N)CS1 -> C=C=C(C#N)CS | 317 ± 9 | 90 ± 2
F.OC1CS1 -> OC(F)CS | 121 ± 2 | -88 ± 2
C1O[C@H]1[C@H]1CS1.C=P(C)(C)C -> CP(C)(C)(C)C1SC1C1CO1 | 102 ± 3 | -15 ± 3
C1O[C@H]1[C@H]1CS1.C=P(C)(C)C -> CP1(C)(C)CC(C2CS2)CO1 | 141 ± 4 | -242 ± 3
C1O[C@H]1[C@H]1CS1.C=P(C)(C)C -> CP1(C)(C)CCC(C2CO2)S1 | 161 ± 4 | -168 ± 3
C=C1N[C@H]1[C@H](C)CC -> C=C=NCC(C)CC | 231 ± 2 | -53 ± 2
C=C1N[C@H]1[C@H](C)CC -> C=C1[NH2+][C-]1C(C)CC | 255 ± 2 | 181 ± 2
C=C1N[C@H]1[C@H](C)CC -> C=C/N=C\C(C)CC | 292 ± 2 | -76 ± 2
C=C1N[C@H]1[C@H](C)CC -> C#C[C@@H](N)[C@H](C)CC | 365 ± 2 | -18 ± 2
C[C@H](N)[C@@H](O)N=S -> CC(N)/C(O)=N\S | 201 ± 9 | -90 ± 9
B.NCC1CS1 -> NCC1C2[BH2-][S+]21.[H][H] | 62 ± 2 | -40 ± 2
B.NCC1CS1 -> NCC[S+]1[BH2-]C1 | 145 ± 2 | -160 ± 2
B.NCC1CS1 -> NCC1[BH-]2C[S+]21.[H][H] | 158 ± 2 | -76 ± 2
F.[SiH3]C1CS1 -> F[SiH2]C1CS1.[H][H] | 138 ± 2 | -124 ± 1
F.[SiH3]C1CS1 -> C1CS1.F[SiH3] | 161 ± 2 | -126 ± 2
F.[SiH3]C1CS1 -> FC([SiH3])CS | 206 ± 2 | -18 ± 2
CNCON1CS1 -> CNCO/N=C/S | 138 ± 9 | -78 ± 2
CNCON1CS1 -> C=[N+]([S-])OCNC | 147 ± 2 | 7 ± 2
CNCON1CS1 -> C=NC.ON1CS1 | 152 ± 2 | 75 ± 2
CNCON1CS1 -> CNCONC=S | 167 ± 2 | -83 ± 2
CNCON1CS1 -> C=NOC[NH+](C)[S-] | 192 ± 9 | -3 ± 2